Easiest reactions found, calculated (gas phase, electronic energies; products apart)

Start: C1NO[C@H]2O[C@@H]12
→ C=N.O=CC=O: activation energy 38.5 ± 0.5 kcal/mol, ΔE -19.9 ± 0.4 kcal/mol
→ O=C1CNOC1: activation energy 46.3 ± 0.4 kcal/mol, ΔE -17.1 ± 0.4 kcal/mol
→ O=COC1CN1: activation energy 48.2 ± 2.0 kcal/mol, ΔE -38.1 ± 0.4 kcal/mol
→ [CH]ONCC=O: activation energy 50.7 ± 0.4 kcal/mol, ΔE 48.3 ± 0.4 kcal/mol
→ O=CC1CNO1: activation energy 61.4 ± 0.4 kcal/mol, ΔE 6.9 ± 0.4 kcal/mol
→ ONCC1[C]O1: activation energy 65.3 ± 0.4 kcal/mol, ΔE 51.4 ± 0.4 kcal/mol
→ O=CC/C=[NH+]\[O-]: activation energy 66.9 ± 0.5 kcal/mol, ΔE -10.1 ± 0.4 kcal/mol

---

Start: CC(C)BC[N+](=O)[O-]
→ CC(C)B/C=[N+](/[O-])O: activation energy 50.9 ± 0.6 kcal/mol, ΔE 8.0 ± 0.6 kcal/mol
→ CC(C)BCON=O: activation energy 68.9 ± 0.6 kcal/mol, ΔE 6.1 ± 0.6 kcal/mol